Calculated reactions, lowest barriers found (electronic energies, gas phase; products apart)

Reactions of C=NNC(=C)CNC
* C#N.CNCC(C)=N, activation energy 39.8 ± 0.6 kcal/mol   ΔE -16.8 ± 0.6 kcal/mol
* C=C(/C=[NH+]\C)N[N-]C, activation energy 59.6 ± 2.1 kcal/mol   ΔE +43.3 ± 2.1 kcal/mol
* C=N/N=C(/C)CNC, activation energy 61.0 ± 0.6 kcal/mol   ΔE -5.8 ± 0.6 kcal/mol
* C#N.C=C(N)CNC, activation energy 66.5 ± 0.6 kcal/mol   ΔE -14.1 ± 0.6 kcal/mol